Calculated barriers for different R in [R]C[Si](C)(C)Cl with silane (electronic energies, gas phase; reactants and products apart; closed-shell steps only; lowest routes found; from a machine-learned potential, ±0.6 kcal/mol)

R = methoxy: COC[Si](C)(C)Cl.[SiH4] → COC[Si](C)(Cl)C[SiH3].[H][H]

barrier, reaction energy (kcal/mol)
- 2-hydroxyethyl  77  4
- chloromethyl  77  3
- allyl  78  3
- 2-oxopropyl  78  4
- methylsulfonyl  77  3
- amino  76  3
- H  77  3
- dimethylamino  76  3
- cyclopropyl  77  4
- cyano  78  4
- methoxy  77  3